Calculated relative energies of isomers, kcal/mol (gas phase, electronic energies; best shapes found; ±0.6 kcal/mol)

isomer,energy
C=CC(=N\O)/C(P)=C\F,0.0
C/C=C(N=O)/C(P)=C\F,12.9
C[C@H]1C(N=O)=C(P)[C@H]1F,18.7

isomer,energy
CN1C(=N)OCC1=O,0.0
CN(C=N)C(=O)C=O,21.9
CN(C#N)C(=O)CO,23.4
C[n+]1c([O-])coc1N,30.6
Cn1c(O)coc1=N,32.8
CNC(=N)OC=C=O,48.6

isomer,energy
CNC1=NC1(F)Cl,0.0
CN1C(=N)C1(F)Cl,8.8
C/N=C1/NC1(F)Cl,12.2
CNC1(Cl)N=C1F,15.1

isomer,energy
CC[C@@](C)([SiH2]S)[C@H](C)O,0.0
C[C@@H](CCS)[C@H](C)O[SiH3],0.3
C[C@H](O)[C@](C)([SiH3])CCS,25.8